Calculated relative energies of isomers, kJ/mol (gas phase, electronic energies; best shapes found; ±2 kJ/mol)

isomer,energy
CN1OCCC1=O,0
COC1=NOCC1,58
C/C=C(\N=O)OC,170
C=CC(N=O)OC,196
COC1(N=O)CC1,204
COC1=CC[OH+][N-]1,320